[1,5] hydrogen shift, calculated barrier (gas phase, no zero-point energy; closed-shell steps only; ±0.6 kcal/mol)

(barrier; kcal/mol)
- N=C(F)C(=O)/C(S)=C(/N)O → N=C(F)/C(O)=C(\S)C(N)=O: 1
- C=C/N=C(/C)N → C/C=N\C(C)=N: 32
- CC1=CC(S)=NC1 → CC1C=NC(S)=C1: 32
- C/C(O)=C(\C)C#CNS → CC(=O)C(C)=C=CNS: 34
- CC(N)(C#CO)N=O → CC([NH3+])(C#C[O-])N=O: 36
- BCC(=O)C(=C)/N=N\S → BCC(=O)/C(C)=N/N=S: 37
- C[C@@H]1C2=C1[C@H](O)C(S)=C2 → C[C@@H]1C2=CC(S)=C(O)[C@H]21: 38
- C=C=C(C)N(C)C(C)=O → C=C/C(C)=[N+](/C)C(=C)[O-]: 52
- C=C1N=C[C@@H](C)[C@H]1C → CC1=CN=C(C)C1C: 71
- C[C@@H]1SC=NN=C1[C@H](F)Cl → CC1SCN=N/C1=C(\F)Cl: 75